Computed reactions and barriers (gas phase, no zero-point energy; reactants and products apart; closed-shell steps only; from a machine-learned potential)

C=C(C)[C@@H:2]1[C@@H:1]2[C@H:3]1[C@H:4]2C(=C)C → C=C(C)/[CH:2]=[CH:3]/[CH:1]=[CH:4]\C(=C)C (rearrangement): broken C1–C2, C3–C4; Ea = 55.0 ± 2.0 kcal/mol, energy change -33.3 ± 0.4 kcal/mol

C=C(C)[C@H:2]1[C@H]2[C@@H:1]1[C@@H:3]2C(=C)C → C=C(C)[C:2]1=[CH:1]C1[CH2:3]C(=C)C (rearrangement): broken C1–C3, C2–H4; formed C3–H4; Ea = 74.1 ± 0.4 kcal/mol, energy change 2.5 ± 0.4 kcal/mol

C=C(C)[C@H]1[C@H]2[C@@H]1[C@@H:1]2[C:2](C)=[CH2:3] → C=C(C)[C@H]1[C@H]2[C@@H]1[CH2:1]2.C[C:2]#[CH:3] (fragmentation): broken C1–C2, C3–H4; formed C1–H4; Ea = 117.1 ± 0.4 kcal/mol, energy change 37.3 ± 0.4 kcal/mol

CCC/C(=C/[SH:3])CC[N:2]=[CH2:1] → CCCC1=C[S:3][CH2:1][NH:2]CC1 (rearrangement): broken S3–H4; formed C1–S3, N2–H4; Ea = 27.7 ± 0.7 kcal/mol, energy change -13.9 ± 0.7 kcal/mol

C=NCC/[C:1](=C\[SH:2])CCC → C=NCC[CH:1](C=[S:2])CCC (rearrangement): broken S2–H3; formed C1–H3; Ea = 49.1 ± 0.7 kcal/mol, energy change 2.7 ± 0.7 kcal/mol

C=[N:1][CH2:2][CH2:3]/C(=C\S)CCC → C=[NH:1].CCC/C(=C/S)[CH:3]=[CH2:2] (fragmentation): broken N1–C2, C3–H4; formed N1–H4; Ea = 65.0 ± 0.7 kcal/mol, energy change 19.4 ± 0.7 kcal/mol

N#C/[C:1]([O-])=C/C=[CH2:2] → N#C[C:1]1([O-])C=C[CH2:2]1 (ring closure (ring of 4)): formed C1–C2; Ea = 56.6 ± 0.5 kcal/mol, energy change 37.2 ± 0.5 kcal/mol

C=C=C(CN)[CH:1]([NH2:2])[OH:3] → C=C=C(CN)[CH:1]=[O:3].[NH3:2] (loss of ammonia): broken C1–N2, O3–H4; formed N2–H4; Ea = 38.8 ± 0.6 kcal/mol, energy change 11.5 ± 0.6 kcal/mol

NC[C:2](=C=[CH2:1])[CH:3](N)[OH:4] → NC[C:2]#C[CH3:1].N[CH:3]=[O:4] (fragmentation): broken C2–C3, O4–H5; formed C1–H5; Ea = 43.4 ± 0.6 kcal/mol, energy change 0.3 ± 0.6 kcal/mol

C=[C:1]=C(CN)C(O)[NH2:2] → C=[C:1]1[C-](CN)C(O)[NH2+:2]1 (ring closure (ring of 4)): formed C1–N2; Ea = 47.6 ± 0.6 kcal/mol, energy change 36.4 ± 0.6 kcal/mol

C=C=C(CN)[CH:1]([NH2:2])[OH:3] → C=C=C(CN)[CH:1]=[NH:2].[OH2:3] (loss of water): broken C1–O3, N2–H4; formed O3–H4; Ea = 53.5 ± 0.6 kcal/mol, energy change 9.7 ± 0.6 kcal/mol

C=C=[C:1](CN)[CH:2](N)[OH:3] → C=C=[CH:1]CN.N[CH:2]=[O:3] (fragmentation): broken C1–C2, O3–H4; formed C1–H4; Ea = 64.1 ± 0.6 kcal/mol, energy change 2.8 ± 0.6 kcal/mol

CC#C[C:1]1=[N:2]C1.CN(C(=O)O)[OH:3] → CC#C[C:1]1([O:3]N(C)C(=O)O)C[NH:2]1 (addition): broken O3–H4; formed C1–O3, N2–H4; Ea = 34.9 ± 0.8 kcal/mol, energy change -21.2 ± 0.8 kcal/mol

CN(O)[C:3](O)=[O:4].C[C:1]#CC1=[N:2]C1 → CN(O)[C:3]1(O)[N:2]2CC2=C=[C:1](C)[O:4]1 ([4+2] cycloaddition): formed C1–O4, N2–C3; Ea = 44.8 ± 0.9 kcal/mol, energy change 28.4 ± 0.9 kcal/mol

C([CH3:1])#[C:2]C1=NC1.CN(O)[C:3](O)=[O:4] → CN(O)[C:3](O)([C:2](=C=[CH2:1])C1=NC1)[OH:4] (addition): broken C1–H5; formed C2–C3, H5–O4; Ea = 46.9 ± 0.8 kcal/mol, energy change 5.7 ± 0.8 kcal/mol

CN(C(=O)O)[OH:3].C[C:1]#[C:2]C1=NC1 → CN(C(=O)O)[O:3]/[C:1](C)=[CH:2]/C1=NC1 (addition): broken O3–H4; formed C1–O3, C2–H4; Ea = 48.3 ± 0.8 kcal/mol, energy change -35.6 ± 0.8 kcal/mol

CN(C(=O)O)[OH:3].C[C:1]#CC1=[N:2]C1 → CN(C(=O)O)[O:3][C:1](C)=C=C1C[NH:2]1 (addition): broken O3–H4; formed C1–O3, N2–H4; Ea = 52.4 ± 0.8 kcal/mol, energy change -11.0 ± 0.8 kcal/mol

C=[N:1]C(=C=NC#CC)[SH:2] → C=[NH+:1]C(=C=NC#CC)[S-:2] ([1,3] hydrogen shift): broken S2–H3; formed N1–H3; Ea = 37.0 ± 0.6 kcal/mol, energy change 15.8 ± 2.1 kcal/mol

CC#[C:3][N:2]=C=C(S)N=[CH2:1] → CC#[C:3][CH2:1]/N=C(/S)C#[N:2] ([1,5] shift of a group): broken N2–C3; formed C1–C3; Ea = 39.5 ± 0.7 kcal/mol, energy change -34.1 ± 0.6 kcal/mol

C=NC([SH:1])=[C:2]=NC#CC → C=NC(=[S:1])/[CH:2]=N\C#CC ([1,3] hydrogen shift): broken S1–H3; formed C2–H3; Ea = 50.0 ± 0.6 kcal/mol, energy change -15.5 ± 0.6 kcal/mol